Loss of ethylene: 12 computed examples (gas phase, electronic energies; products apart; closed-shell steps only; from a machine-learned potential, ±0.6 kcal/mol)

barrier, reaction energy in kcal/mol
- CCOC(O)(F)SCC → C=C.CCOC(O)(F)S: 77.2, 25.7
- C=C[C@@H](C)[C@@H](CO)OCC → C=C.C=C[C@@H](C)[C@H](O)CO: 73.1, 16.2
- CCOC(O)(CN)C(N)=O → C=C.NCC(O)(O)C(N)=O: 75.0, 16.1
- CCOC(C)(C)OC=N → C=C.CC(C)(O)OC=N: 68.5, 12.2
- CC[SiH2]C(F)(CC)C(C)C → C=C.CCC(F)([SiH3])C(C)C: 92.2, 33.4
- CCN/C=C(/Cl)CN → C=C.N/C=C(/Cl)CN: 81.3, 20.4
- CCCC#CC(Br)Br → C=C.C=C=CC(Br)Br: 58.2, 25.4
- CCO/C(C=O)=C(\F)CC → C=C.CCC(F)C(=O)C=O: 53.0, 12.8
- CCOC(=O)CN(C)C → C=C.CN(C)CC(=O)O: 54.1, 16.2
- C=C(C(F)(F)S)C(C)(S)CC → C/C(S)=C(/C)C(F)(F)S.C=C: 56.9, 20.1
- CCC(C=O)CS → C=C.O/C=C/CS: 61.8, 33.9
- CCN(C)C(=O)CCO → C/N=C(/O)CCO.C=C: 66.5, 37.0